Easiest reactions found, calculated (electronic energies, gas phase; reactants and products apart; closed-shell steps only; ±0.9 kcal/mol)

C=C=NNC.CSSCCl
→ CN/N=C(/C)C(Cl)SSC: energy change -38.1 kcal/mol   activation energy 53.5 kcal/mol
N#Cc1ccc(C/[O+]=C\CO)cc1
→ N#CC1=C[C@@H]2C(=C[CH+]1)CO[C@@H]2CO: energy change 8.2 kcal/mol   activation energy 22.5 kcal/mol
→ N#Cc1ccc(CO[C]C[OH2+])cc1: energy change 57.6 kcal/mol   activation energy 58.7 kcal/mol
CC1(SS)CO1.OC1CNCO1
→ CC(=O)CN1COC(O)C1.SS: energy change -17.4 kcal/mol   activation energy 46.4 kcal/mol